Computed reactions, easiest found (gas phase, electronic energies; closed-shell steps only; ±0.6 kcal/mol)

{
 "reactant": "CN1O[C@@H]2CC[C@H]1NO2",
 "reactions_kcal_mol": [
  {
   "product": "C=N[C@H]1CC[C@@H](O)ON1",
   "reaction_energy": -31.3,
   "barrier": 52.6
  },
  {
   "product": "CN1OC1(N)CCC=O",
   "reaction_energy": -26.4,
   "barrier": 72.2
  },
  {
   "product": "CNC1(CCC=O)NO1",
   "reaction_energy": -22.0,
   "barrier": 73.7
  }
 ]
}